Loss of water, calculated barrier and reaction energy (gas phase, no zero-point energy; products apart; closed-shell steps only)

barrier, reaction energy in kcal/mol
C[C@@H]1C[C@H](O)N(C)[C@@H]1C>>C[C@@H]1C=CN(C)[C@@H]1C.O  49.9 ± 0.6  14.6 ± 0.6
C[C@@H]1S[C@]1(C#N)[C@H](N)O>>C[C@@H]1S[C@]1(C#N)C=N.O  60.8 ± 0.6  15.2 ± 0.6
CC/C(OC)=C(\O)CCN>>CCC(=C=CCN)OC.O  84.6 ± 0.7  28.5 ± 0.7
C/C(O)=C/C(F)C(O)(O)CN>>C/C(O)=C/C(F)C(=O)CN.O  45.2 ± 0.8  16.5 ± 0.8
CNC[C@@H](O)[C@@H](C)N>>CNC/C=C(\C)N.O  76.0 ± 0.6  10.6 ± 0.6
CCC(C)(CS)C(=O)O>>CCC1(C)CSC1=O.O  54.2 ± 0.7  16.5 ± 0.6
NC(=C=CC(O)O)CO>>NC(=C=CC=O)CO.O  47.3 ± 0.7  7.8 ± 0.6
O[C@@H]1CCC[C@H]1Cl>>ClC1C=CCC1.O  69.2 ± 0.5  12.0 ± 0.5
CC[C@@H]1N=C[C@](C)(O)N1>>CCC1N=CC(C)=N1.O  47.6 ± 0.6  3.1 ± 0.6
CC/C(O)=C/CN=C=O>>CC=C=CCN=C=O.O  87.4 ± 0.6  29.8 ± 0.6
CNCC(C)PO>>CNCC(C)=P.O  67.2 ± 0.5  29.9 ± 0.5
CC/C(Cl)=N/NC(C)O>>C/C=N/N=C(\Cl)CC.O  62.4 ± 0.6  12.9 ± 0.6
OC1NC=N[SiH2]1>>O.c1n[siH]c[nH]1  62.7 ± 0.4  21.4 ± 0.4
N=CC(O)(CO)NP(O)Cl>>N=CC(O)(CO)/N=P\Cl.O  52.3 ± 0.7  35.0 ± 0.7
CO[C@@H](C)[C@@](C)(O)C(C)C>>COC(C)C(C)=C(C)C.O  75.9 ± 0.4  14.5 ± 0.4
C=C(O)NC(N)CO>>C=C=NC(N)CO.O  61.1 ± 0.6  21.2 ± 0.6
CC(Cl)CCCO>>ClC1CCCC1.O  103.8 ± 0.5  -2.8 ± 0.5
C=CC(C)(CN)C(=O)O>>C=CC1(C)CNC1=O.O  61.2 ± 0.6  19.5 ± 0.6
CCN(O)S>>C/C=N/S.O  52.5 ± 2.0  -26.9 ± 0.3
CC(O)(CF)CCC=O>>C/C(=C\F)CCC=O.O  77.1 ± 0.6  16.9 ± 0.6
C=C(CCC)NC(C)O>>C=C(CCC)/N=C/C.O  59.0 ± 0.7  13.0 ± 0.6